Calculated reactions (electronic energies, gas phase; closed-shell steps only)

reactant: C=C(C=C=O)CC
product: CCC1=CC(=O)C1
barrier: 29.4 ± 0.3 kcal/mol

reactant: C=C(C=C=O)CC
product: C=C1CCC(=O)C1
barrier: 63.3 ± 0.3 kcal/mol

reactant: C=C(C=C=O)CC
product: CC[C@@]12C[C@@H]1C2=O
barrier: 67.0 ± 0.3 kcal/mol

reactant: C=C(C=C=O)CC
product: CC1(C=C=O)CC1
barrier: 79.5 ± 2.0 kcal/mol

reactant: C=C(C=C=O)CC
product: C#CCC.C#CO
barrier: 89.4 ± 0.3 kcal/mol

reactant: C=C(C=C=O)CC
product: C=C(C#CO)CC
barrier: 90.8 ± 0.3 kcal/mol

reactant: C=C(C=C=O)CC
product: C#CO.C=C=CC
barrier: 91.8 ± 0.3 kcal/mol

reactant: COC(C)C(=O)CN(C)Cl
product: C=NC.COC(C)C(=O)Cl
barrier: 50.0 ± 0.8 kcal/mol

reactant: COC(C)C(=O)CN(C)Cl
product: C/N=C/C(=O)C(C)OC.Cl
barrier: 52.0 ± 2.1 kcal/mol

reactant: COC(C)C(=O)CN(C)Cl
product: C=NCC(=O)C(C)OC.Cl
barrier: 55.0 ± 2.1 kcal/mol

reactant: COC(C)C(=O)CN(C)Cl
product: C/C=C(\O)CN(C)Cl.C=O
barrier: 61.9 ± 0.7 kcal/mol

reactant: COC(C)C(=O)CN(C)Cl
product: COC(C)/C(O)=C/N(C)Cl
barrier: 68.8 ± 0.7 kcal/mol

reactant: C/N=C(\SC)C(C)(C)O
product: C.C=NC(=S)C(C)(C)O
barrier: 66.8 ± 0.6 kcal/mol

reactant: C/N=C(\SC)C(C)(C)O
product: C/N=C(\C)C(C)=O.CS
barrier: 67.9 ± 0.6 kcal/mol

reactant: C/N=C(\SC)C(C)(C)O
product: C.C/N=C(\SC)C(C)=O
barrier: 89.7 ± 0.6 kcal/mol